Calculated reaction energies (electronic energies, gas phase; reactants and products apart; closed-shell steps only)

C=CC1=C[NH:1][C@@H:2]([NH2:3])[C@@H]1C>>C=CC1=C[N:1]=[CH:2]C1C.[NH3:3]
broken N1-H4, C2-N3; formed N3-H4
reaction energy +13 ± 1 kcal/mol

C=CC1=C[NH:1][C@@H:2]([NH2:3])[C@@H]1C>>C=C/C(=C/[NH2:1])C(C)[CH:2]=[NH:3]
broken N1-C2, N3-H4; formed N1-H4
reaction energy +10 ± 1 kcal/mol

C=C[C:1]1=C[NH:2][C@@H:3]([NH2:4])[C@@H]1C>>C=C[C@H:1](C=[NH:2])[C@@H](C)[CH:3]=[NH:4]
broken N2-C3, N4-H5; formed C1-H5
reaction energy +18 ± 1 kcal/mol

C[C@@H]1C(C=[CH2:1])=C[NH:2][C@H]1N>>C[C@@H]1/C(=C/[CH3:1])C=[N:2][C@H]1N
broken N2-H3; formed C1-H3
reaction energy -4 ± 1 kcal/mol

C=CC1=CN[C@@H:1]([NH2:2])[C@@H:3]1C>>C=C/C(=C/N[CH:1]=[NH:2])[CH2:3]C
broken C1-C3, N2-H4; formed C3-H4
reaction energy +5 ± 1 kcal/mol


N1NC2=C1[O:1][NH:2]2>>N1NC(=[NH:2])C1=[O:1]
broken O1-N2
reaction energy -130 ± 1 kcal/mol

N1OC2=C1[NH:1][NH:2]2>>N1OC(=[NH:2])C1=[NH:1]
broken N1-N2
reaction energy -107 ± 1 kcal/mol


F/[C:3](=C\[CH3:4])C1([C:2]#[CH:1])CC1>>F[C:3]1(C=[CH2:4])C2(CC2)[C:2]1=[CH2:1]
broken C4-H5; formed C1-H5, C2-C3
reaction energy +15 ± 1 kcal/mol

C/C=C(\F)[C:2]1(C#[CH:1])C[CH2:3]1>>C/C=C(\F)[C:2]1=C=[CH:1][CH2:3]C1
broken C2-C3; formed C1-C3
reaction energy +18 ± 2 kcal/mol

C#C[C:1]1(/C(F)=[CH:2]/C)[CH2:3][CH2:4]1>>C#C/[C:1](=C(\F)[CH2:2]C)[CH:3]=[CH2:4]
broken C1-C4, C3-H5; formed C2-H5
reaction energy -10 ± 1 kcal/mol

C#C[C:1]1(/C(F)=C/[CH3:2])C[CH2:3]1>>C#C/[C:1](C[CH3:3])=C(/F)C=[CH2:2]
broken C1-C3, C2-H4; formed C3-H4
reaction energy -12 ± 1 kcal/mol

C/C=C(\F)C1([C:2]#[CH:1])C[CH2:3]1>>C/C=C(\F)[C@@]12C[C@@H:3]1[C:2]2=[CH2:1]
broken C3-H4; formed C1-H4, C2-C3
reaction energy +8 ± 1 kcal/mol

C/[CH:4]=[C:3](\F)[C:2]1(C#[CH:1])CC1>>C(=[CH2:1])=[C:2]1CC1.C[C:4]#[C:3]F
broken C2-C3, C4-H5; formed C1-H5
reaction energy +64 ± 1 kcal/mol


NC1O[CH2:1][NH:2][O:3]C1=[O:4]>>NC(O[CH:1]=[NH:2])C(=[O:3])[OH:4]
broken C1-H5, N2-O3; formed O4-H5
reaction energy -46 ± 1 kcal/mol

N[CH:1]1C(=O)[O:5][NH:4][CH2:3][O:2]1>>[NH2+]=[CH:1]C([O-])=[O:5].[O:2]=[CH:3][NH2:4]
broken C1-O2, C3-H6, N4-O5; formed N4-H6
reaction energy -22 ± 1 kcal/mol

NC1C(=O)O[NH:3][CH2:2][O:1]1>>NC(C(=O)O[N:3]=[CH2:2])[OH:1]
broken O1-C2, N3-H4; formed O1-H4
reaction energy -2 ± 1 kcal/mol

C1NO[C:2](=[O:3])C([NH2:1])O1>>C1NO[C@:2]2([OH:3])[C@H](O1)[NH:1]2
broken N1-H4; formed N1-C2, O3-H4
reaction energy +34 ± 1 kcal/mol

NC1OC[NH:1]O[C:2]1=[O:3]>>N[C@H]1OC[N:1]2O[C@:2]12[OH:3]
broken N1-H4; formed N1-C2, O3-H4
reaction energy +14 ± 1 kcal/mol


S=C1C[CH:3]=[N:4]N1.SPC[NH:2]C=[NH:1]>>S=C1C[CH:3]([NH:1]/C=[N:2]\CPS)[NH:4]N1
broken N2-H5; formed N1-C3, H5-N4
reaction energy +2 ± 1 kcal/mol


C=[C:1](/C=[CH:2]\OC)[CH2:3]C#[N:4]>>C=[C:1]=C[CH:2](OC)[N:4]=C=[CH2:3]
broken C1-C3; formed C2-N4
reaction energy +46 ± 1 kcal/mol

CO/C=C\[C:2](=[CH2:1])[CH2:3]C#[N:4]>>C(=[CH2:3])=[NH:4].CO/C=C\[C:2]#[CH:1]
broken C1-H5, C2-C3; formed N4-H5
reaction energy +64 ± 1 kcal/mol

C=C(/C=[CH:1]\[O:2][CH3:3])CC#N>>C=C(C=[CH2:1])CC#N.[O:2]=[CH2:3]
broken C1-O2, C3-H4; formed C1-H4
reaction energy +13 ± 1 kcal/mol


CCC(O)([C:2](C)=[CH2:1])[C:3]#C[CH3:4]>>CCC1(O)[C:2](C)([CH3:1])[C:3]1=C=[CH2:4]
broken C4-H5; formed C1-H5, C2-C3
reaction energy +16 ± 1 kcal/mol

CC#CC(CC)([C:2](C)=[CH2:1])[OH:3]>>CC#CC1(CC)[C:2](C)([CH3:1])[O:3]1
broken O3-H4; formed C1-H4, C2-O3
reaction energy +5 ± 1 kcal/mol

CC[C:3](O)(C#[C:4]C)[C:2](C)=[CH2:1]>>CC[C:3](O)=C=[CH:4]C.C[C:2]#[CH:1]
broken C1-H5, C2-C3; formed C4-H5
reaction energy +36 ± 1 kcal/mol

C=C(C)C(CC)([OH:1])[C:2]#[C:3]C>>C=C(C)C1(CC)[O:1]/[C:2]1=[CH:3]/C
broken O1-H4; formed O1-C2, C3-H4
reaction energy +3 ± 1 kcal/mol

C=C(C)[C:1](CC)([OH:2])[C:3]#CC>>C=C(C)[C:1](CC)=[O:2].CC#[CH:3]
broken C1-C3, O2-H4; formed C3-H4
reaction energy +9 ± 1 kcal/mol


C[NH:2]C(CO)=[CH2:1].F[C:4](N1CN1)=[O:3]>>C/[N:2]=C(\CO)[CH2:1][C:4](F)(N1CN1)[OH:3]
broken N2-H5; formed C1-C4, H5-O3
reaction energy -14 ± 1 kcal/mol